Computed reactant, transition state and product (electronic energies, gas phase; ±0.6 kcal/mol)

C[C@H]1N[C@H](S)C(C)(C)O1 → C[C@H]1[NH2+][C@H]([S-])C(C)(C)O1 ([1,3] hydrogen shift)

Start (Å)
C -1.67 -0.03 2.27
C -0.79 0.45 1.15
N 0.63 0.31 1.43
C 1.23 0.33 0.10
S 1.78 2.01 -0.35
C 0.11 -0.20 -0.87
C 0.48 -1.59 -1.37
C -0.24 0.72 -2.03
O -1.03 -0.33 -0.01
H -1.51 0.57 3.16
H -2.72 0.05 1.97
H -1.46 -1.07 2.50
H -0.98 1.50 0.92
H 0.78 -0.61 1.83
H 2.10 -0.32 0.08
H 2.61 2.12 0.70
H -0.37 -2.03 -1.89
H 1.32 -1.53 -2.05
H 0.74 -2.24 -0.53
H -1.04 0.25 -2.60
H 0.62 0.87 -2.68
H -0.59 1.68 -1.67

Saddle point (Å), 29.1 kcal/mol above the start
C -1.51 0.13 2.30
C -0.70 0.48 1.08
N 0.76 0.44 1.32
C 1.35 0.21 -0.05
S 2.08 1.86 -0.27
C 0.15 -0.26 -0.91
C 0.42 -1.62 -1.53
C -0.30 0.73 -1.96
O -0.91 -0.46 0.06
H -1.31 0.83 3.10
H -2.57 0.17 2.06
H -1.27 -0.88 2.63
H -0.92 1.49 0.73
H 1.00 -0.27 2.00
H 2.10 -0.57 0.01
H 1.36 1.57 1.21
H -0.47 -1.99 -2.03
H 1.22 -1.54 -2.26
H 0.71 -2.34 -0.76
H -1.18 0.34 -2.47
H 0.50 0.90 -2.68
H -0.54 1.70 -1.52

Product (Å), 18.8 kcal/mol from the start
C -1.54 0.17 2.27
C -0.70 0.48 1.06
N 0.77 0.41 1.33
C 1.41 0.27 -0.09
S 2.16 1.81 -0.48
C 0.17 -0.24 -0.92
C 0.48 -1.59 -1.54
C -0.34 0.74 -1.95
O -0.86 -0.48 0.08
H -1.35 0.89 3.07
H -2.59 0.23 1.99
H -1.33 -0.84 2.63
H -0.87 1.50 0.69
H 0.98 -0.37 1.94
H 2.12 -0.55 0.02
H 1.17 1.29 1.68
H -0.40 -1.97 -2.06
H 1.29 -1.48 -2.26
H 0.78 -2.31 -0.78
H -1.23 0.32 -2.41
H 0.42 0.92 -2.70
H -0.57 1.70 -1.50

Bond lengths, start to saddle to product (Å; atoms in order): S5–H16 1.34, 1.68, 2.43; N3–H16 2.78, 1.28, 1.02


CC(F)(CN)S/C=C/O → C[C@]1(F)CN[C@@H](O)CS1

Start (Å)
C -1.07 -2.47 0.24
C -0.33 -1.14 0.28
F 0.96 -1.38 0.75
C -0.99 -0.18 1.24
N -0.33 1.12 1.28
S -0.22 -0.55 -1.45
C 1.22 0.44 -1.44
C 1.11 1.76 -1.58
O 2.21 2.56 -1.70
H -1.21 -2.84 1.26
H -0.49 -3.19 -0.33
H -2.04 -2.34 -0.24
H -2.02 -0.03 0.91
H -1.02 -0.69 2.21
H -0.71 1.67 2.04
H 0.65 0.99 1.47
H 2.19 -0.04 -1.39
H 0.15 2.25 -1.59
H 1.93 3.47 -1.77

Saddle point (Å), 49.1 kcal/mol above the start
C -1.38 -2.30 0.21
C -0.24 -1.31 0.22
F 0.76 -1.82 1.06
C -0.66 0.01 0.86
N 0.41 1.02 0.73
S 0.39 -1.05 -1.45
C 1.49 0.33 -1.12
C 0.66 1.50 -0.70
O 1.43 2.66 -0.60
H -1.73 -2.47 1.22
H -1.03 -3.24 -0.21
H -2.20 -1.93 -0.41
H -1.57 0.37 0.40
H -0.84 -0.16 1.93
H 0.35 1.77 1.41
H 1.43 0.45 0.53
H 2.13 0.48 -1.98
H -0.30 1.69 -1.19
H 0.86 3.43 -0.71

Product (Å), -18.4 kcal/mol from the start
C -1.39 -2.30 0.29
C -0.29 -1.26 0.31
F 0.70 -1.71 1.17
C -0.78 0.08 0.83
N 0.27 1.08 0.84
S 0.38 -1.12 -1.36
C 1.45 0.31 -1.12
C 0.71 1.47 -0.49
O 1.62 2.54 -0.38
H -1.75 -2.45 1.31
H -1.02 -3.24 -0.10
H -2.22 -1.96 -0.33
H -1.65 0.37 0.21
H -1.12 -0.07 1.86
H -0.02 1.90 1.35
H 2.30 0.05 -0.49
H 1.81 0.59 -2.11
H -0.13 1.75 -1.14
H 1.13 3.37 -0.44

Bond lengths, start to saddle to product (Å; atoms in order): N5–H16 1.01, 1.18, 2.63; N5–C8 3.27, 1.53, 1.45; C7–H16 3.01, 1.65, 1.09


COC[C@@H]1C(=O)N[C@@H]1C#N → COC/C=C\C#N.N=C=O (retro-[2+2] cycloaddition)

Start (Å)
O -1.61 0.23 -2.48
C -1.53 0.01 -1.30
N -2.16 0.55 -0.21
C -1.56 -0.35 0.77
C -0.75 -0.98 -0.41
C -0.78 0.29 1.83
N -0.19 0.74 2.72
C 0.75 -0.77 -0.40
O 0.98 0.61 -0.36
C 2.32 0.91 -0.04
H -2.86 1.26 -0.11
H -2.26 -1.04 1.23
H -1.01 -2.02 -0.60
H 1.18 -1.26 0.47
H 1.18 -1.21 -1.30
H 2.58 0.54 0.95
H 2.42 2.00 -0.06
H 3.01 0.48 -0.78

Saddle point (Å), 54.4 kcal/mol above the start
O -1.21 0.14 -2.29
C -1.60 0.14 -1.16
N -2.46 0.71 -0.37
C -1.37 -0.59 1.03
C -0.72 -1.06 -0.11
C -0.81 0.33 1.97
N -0.39 0.99 2.82
C 0.75 -0.80 -0.35
O 1.00 0.55 -0.10
C 2.38 0.85 -0.11
H -3.00 1.43 -0.86
H -2.31 -1.02 1.33
H -1.09 -2.00 -0.50
H 1.36 -1.44 0.31
H 0.98 -1.06 -1.39
H 2.90 0.31 0.69
H 2.48 1.92 0.06
H 2.84 0.59 -1.07

Product (Å), -0.6 kcal/mol from the start
O -0.71 0.76 -2.45
C -1.03 1.54 -1.64
N -1.36 2.46 -0.93
C -1.37 -1.31 1.35
C -0.42 -1.87 0.60
C -1.53 0.09 1.61
N -1.78 1.20 1.84
C 0.71 -1.19 -0.10
O 0.77 0.16 0.24
C 1.88 0.80 -0.37
H -1.52 2.35 0.07
H -2.13 -1.94 1.80
H -0.46 -2.94 0.47
H 1.64 -1.71 0.17
H 0.57 -1.32 -1.19
H 2.82 0.37 -0.01
H 1.83 1.85 -0.08
H 1.83 0.71 -1.45

Bond lengths, start to saddle to product (Å; atoms in order): C2–C5 1.54, 1.82, 4.13; N3–C4 1.45, 2.20, 4.41